Isomers, calculated energies in kcal/mol (electronic energies, gas phase; best shapes found; machine-learned potential)

| isomer | energy |
|---|---|
| C=C=NC1(C)SC1(C)C | 0 |
| C=C=NC(=C)C(C)(C)S | 6 ± 1 |
| C#C/N=C(\C)C(C)(C)S | 11 ± 1 |
| C#CNC1(C)SC1(C)C | 16 ± 1 |

| isomer | energy |
|---|---|
| O/C=C(\C=S)CNO | 0 |
| O/N=C/[C@H]1[C@H](O)[C@H]1S | 8 ± 1 |
| ON/C=C1/[C@H](O)[C@H]1S | 32 ± 1 |

| isomer | energy |
|---|---|
| C=C(N)C(CN)N(C)O | 0 |
| CN(O)[C@H]1CN[C@]1(C)N | 3 ± 1 |
| CC(=[NH2+])C(CN)N(C)[O-] | 23 ± 1 |

| isomer | energy |
|---|---|
| CC/C(C)=C(/C)F | 0 |
| C=CC(C)(F)CC | 1 ± 1 |
| C/C=C(/C)C(C)F | 1 ± 1 |
| CC[C@]1(C)C[C@@H]1F | 12 ± 1 |

| isomer | energy |
|---|---|
| C[C@H]1N[Si@H](O)C(=O)C(=O)O1 | 0 |
| CC(=O)N(O)[SiH2]C(=O)C=O | 78 ± 1 |
| CC1OC(=O)C(=O)[SiH2]N1O | 86 ± 1 |
| CC(OC=O)N(O)[SiH]=C=O | 97 ± 1 |

| isomer | energy |
|---|---|
| CC1=C(C)[C@](S)(N=O)C[C@H]1C | 0 |
| C[C@H]1[C@H](C)C[C@]2(N=O)S[C@]12C | 3 ± 1 |
| CC1=C(C)[C@]([S-])([NH+]=O)C[C@H]1C | 15 ± 1 |
| C/C(C(=S)N=O)=C(\C)C(C)C | 22 ± 2 |

| isomer | energy |
|---|---|
| CCP1(=N)CC(C)O1 | 0 |
| CCP1CC(C)ON1 | 39 ± 1 |
| C/C=C/P(CC)NO | 54 ± 1 |
| C/C=P/CC(C)ON | 66 ± 1 |
| CC/P=C\C(C)ON | 67 ± 1 |
| CCP1C[C-](C)O[NH2+]1 | 115 ± 1 |

| isomer | energy |
|---|---|
| CCC/C(O)=C\C(N)=O | 0 |
| CCCC(=O)/C=C(\N)O | 1 ± 1 |
| CCCC(O)=C=C(N)O | 40 ± 1 |

| isomer | energy |
|---|---|
| [SiH3]/C=C/c1ccccc1 | 0 |
| c1ccc(C2C[SiH2]2)cc1 | 12 ± 1 |
| [SiH3][C@H]1C=C2C=CC=C[C@@H]21 | 47 ± 1 |

| isomer | energy |
|---|---|
| O=[N+]([O-])/C=C/c1ccccc1 | 0 |
| O=NO/C=C/c1ccccc1 | 2 ± 1 |
| [O-][N+]1=CC(c2ccccc2)O1 | 23 ± 1 |
| O=[N+](O)/[C-]=C/c1ccccc1 | 39 ± 1 |